CC(=O)CS with 16 partners: lowest computed barriers found (electronic energies, gas phase; relative to separate molecules; products in contact; closed-shell steps only)

- dimethylborane → CB(C)OC(C)CS (barrier 0.10 ± 0.02 eV, reaction energy -2.26 ± 0.02 eV)
- ozone → CC(=O)C[S+]=O.[O-]O (barrier 0.53 ± 0.03 eV, reaction energy -2.19 ± 0.09 eV)
- hydrogen bromide → CC(O)(Br)CS (barrier 0.58 ± 0.02 eV, reaction energy -0.58 ± 0.02 eV)
- 1-methoxybutadiene → CO[C@@H]1C=CC[C@@](C)(CS)O1 (barrier 0.91 ± 0.03 eV, reaction energy -1.07 ± 0.03 eV)
- dimethylamine → CN(C)C(C)(O)CS (barrier 1.07 ± 0.02 eV, reaction energy -0.50 ± 0.02 eV)
- nitrone → CC(=O)CSON(C)C (barrier 1.07 ± 0.09 eV, reaction energy -0.20 ± 0.03 eV)
- 2-methoxybutadiene → COC1=CCOC(C)(CS)C1 (barrier 1.26 ± 0.03 eV, reaction energy -0.89 ± 0.03 eV)
- aniline → CC(O)(CS)Nc1ccccc1 (barrier 1.41 ± 0.04 eV, reaction energy -0.43 ± 0.04 eV)
- pyrrole → C[C@@]1(CS)O[C@@H]2C=C[C@H]1N2 (barrier 1.42 ± 0.03 eV, reaction energy 0.70 ± 0.03 eV)
- methanol → COC(C)(O)CS (barrier 1.50 ± 0.02 eV, reaction energy -0.62 ± 0.02 eV)
- furan → CC(=O)CSC1C=CCO1 (barrier 1.57 ± 0.03 eV, reaction energy -0.27 ± 0.03 eV)
- methanethiol → CSC(C)(O)CS (barrier 1.57 ± 0.02 eV, reaction energy -0.59 ± 0.02 eV)
- hydrogen cyanide → C/C(=C/S)OC=N (barrier 1.72 ± 0.02 eV, reaction energy 0.05 ± 0.02 eV)
- 1,3-butadiene → C=CC(C)OC(=C)CS (barrier 1.86 ± 0.03 eV, reaction energy -0.10 ± 0.03 eV)
- N,N-dimethylvinylamine → CN(C)/C=C\C(C)(O)CS (barrier 2.16 ± 0.03 eV, reaction energy -0.48 ± 0.03 eV)
- trimethylphosphine → CP(C)CC(C)(O)CS (barrier 3.30 ± 0.03 eV, reaction energy -0.49 ± 0.03 eV)